Easiest reactions found, calculated (electronic energies, gas phase; reactants and products apart; closed-shell steps only)

**CO[C@@H]1C[C@@H]1N=C=S**
  CO/C(C)=C\N=C=S   ΔE -0.64 ± 0.02 eV   barrier 2.81 ± 0.02 eV
  CO/C=C\C=N/C=S   ΔE 0.17 ± 0.02 eV   barrier 2.81 ± 0.09 eV
**C=NC(P)(CN)SC**
  C/N=C(\P)CN.C=S   ΔE 1.00 ± 0.03 eV   barrier 1.87 ± 0.02 eV
  C/N=C(/P)CN.C=S   ΔE 1.20 ± 0.02 eV   barrier 1.97 ± 0.02 eV
  CSC1(P)CNCN1   ΔE -0.34 ± 0.02 eV   barrier 2.19 ± 0.02 eV
  C/N=C(/P)SC.C=N   ΔE 0.77 ± 0.03 eV   barrier 2.24 ± 0.02 eV
  C=NC(=P)CN.CS   ΔE 0.77 ± 0.02 eV   barrier 2.26 ± 0.02 eV  (loss of methanethiol)
  CSC1(CN)PN1C   ΔE -0.01 ± 0.02 eV   barrier 2.53 ± 0.09 eV
**C#CC(C)(C#CC)C/C=C\C**
  C=CC(C)C=C=C(C)C#CC   ΔE -0.23 ± 0.02 eV   barrier 1.54 ± 0.02 eV  ([3,3] sigmatropic shift)
**CSCC(=O)C(C)S**
  CSC[C@@]1(O)S[C@@H]1C   ΔE 0.34 ± 0.02 eV   barrier 1.58 ± 0.02 eV
  CS/C=C(/O)C(C)S   ΔE 0.45 ± 0.02 eV   barrier 2.95 ± 0.02 eV  ([1,3] hydrogen shift)
  CSC/C(O)=C(/C)S   ΔE 0.48 ± 0.02 eV   barrier 3.07 ± 0.02 eV  ([1,3] hydrogen shift)
  CC1SC1=O.CSC   ΔE 1.18 ± 0.02 eV   barrier 3.08 ± 0.02 eV
  CC=S.CSCC=O   ΔE 1.28 ± 0.02 eV   barrier 3.26 ± 0.09 eV
  CCS.CSC=C=O   ΔE 1.32 ± 0.02 eV   barrier 3.90 ± 0.02 eV
**C[C@@]1(F)C[C@@H]1[SiH3]**
  CC1=CC1.F[SiH3]   ΔE 0.31 ± 0.02 eV   barrier 2.10 ± 0.02 eV
  C=C1CC1[SiH3].F   ΔE 1.08 ± 0.02 eV   barrier 2.84 ± 0.02 eV  (loss of hydrogen fluoride)
  CC(C)(F)C=[SiH2]   ΔE 0.37 ± 0.02 eV   barrier 3.23 ± 0.09 eV
  CC1=CC1[SiH3].F   ΔE 1.71 ± 0.02 eV   barrier 3.30 ± 0.02 eV  (loss of hydrogen fluoride)
**C[C@@H]1O[C@@H]2O[C@H]1C2=C=O**
  CC(C=O)OC=C=C=O   ΔE -0.70 ± 0.02 eV   barrier 0.93 ± 0.02 eV
  CC(C=C=C=O)OC=O   ΔE -1.07 ± 0.02 eV   barrier 1.05 ± 0.02 eV
  C[C@@H]1OC(=O)C2=CO[C@@H]21   ΔE -0.83 ± 0.02 eV   barrier 1.73 ± 0.02 eV  ([1,3] shift of a group)
  CC(=O)C1OC=C1C=O   ΔE -0.88 ± 0.02 eV   barrier 2.40 ± 0.02 eV
**C=C/C=C/OC.F[SiH2]Cl**
  COC/C=C\C[SiH](F)Cl   ΔE -1.12 ± 0.03 eV   barrier 1.29 ± 0.03 eV  (addition)
  C/C=C\[C@@H](OC)[Si@H](F)Cl   ΔE -0.97 ± 0.03 eV   barrier 1.35 ± 0.03 eV  (addition)
  C/C=C\[C@@H](OC)[Si@@H](F)Cl   ΔE -1.01 ± 0.03 eV   barrier 1.48 ± 0.03 eV  (addition)
  COC(F)/C=C\C[SiH2]Cl   ΔE 0.82 ± 0.03 eV   barrier 1.96 ± 0.03 eV
  C/C=C/[C@@H](OC)[Si@H](F)Cl   ΔE -1.03 ± 0.03 eV   barrier 2.17 ± 0.03 eV  (addition)
  COC/C=C/C[SiH](F)Cl   ΔE -1.16 ± 0.03 eV   barrier 2.25 ± 0.03 eV  (addition)
  COC(/C=C/CCl)[SiH2]F   ΔE 0.76 ± 0.03 eV   barrier 2.98 ± 0.03 eV
**CN[C@]1(N(C)S)C[C@@H](N)C1**
  CN=C1CC(N)C1.CNS   ΔE 0.69 ± 0.03 eV   barrier 2.55 ± 0.03 eV
  CNC1(N(C)S)C=CC1.N   ΔE 0.94 ± 0.03 eV   barrier 2.99 ± 0.03 eV  (loss of ammonia)
  C=C(NC)N(C)S.C=CN   ΔE 0.57 ± 0.03 eV   barrier 3.58 ± 0.03 eV  (retro-[2+2] cycloaddition)
  CNC(C)(CC=N)N(C)S   ΔE -0.18 ± 0.03 eV   barrier 3.96 ± 0.03 eV